Isomers, calculated energies in kcal/mol (electronic energies, gas phase; best shapes found; from a machine-learned potential, ±0.5 kcal/mol)

COCCCN=N  0.0
CO/C=C/CNN  7.6
COCC1CN1N  16.6
COCC1[CH-]N1[NH3+]  81.6
COC[C-]1CN1[NH3+]  83.1